Computed activation energies (electronic energies, gas phase; relative to separate molecules; closed-shell steps only)

reactant: CC(/C=C1\C=NNC1)C(N)N
product: C/C=C/C1C=NNC1.N=CN
barrier: 49.4 ± 0.8 kcal/mol

reactant: CC(/C=C1\C=NNC1)C(N)N
product: CC(=C/N)/C=C1\C=NNC1.N
barrier: 69.2 ± 0.8 kcal/mol

reactant: CC(/C=C1\C=NNC1)C(N)N
product: C[C@H]1[C@H]([C@H]2C=NNC2)N[C@@H]1N
barrier: 73.6 ± 0.8 kcal/mol

reactant: CC(/C=C1\C=NNC1)C(N)N
product: C=[NH+][N-]C=C=CC(C)C(N)N
barrier: 78.3 ± 0.8 kcal/mol

---

reactant: CSCCC[Si](C)(C)C
product: C=CC[Si](C)(C)C.CS
barrier: 69.7 ± 0.8 kcal/mol

reactant: CSCCC[Si](C)(C)C
product: C=[Si](C)C.CCCSC
barrier: 91.9 ± 0.6 kcal/mol

reactant: CSCCC[Si](C)(C)C
product: C.C=[Si](C)CCCSC
barrier: 92.9 ± 0.6 kcal/mol

reactant: CSCCC[Si](C)(C)C
product: C.CSCCC=[Si](C)C
barrier: 93.4 ± 0.6 kcal/mol

---

reactant: COC1(O)CC=C(F)O1
product: COC(=O)CCC(=O)F
barrier: 16.7 ± 0.6 kcal/mol

reactant: COC1(O)CC=C(F)O1
product: COC(=O)C/C=C(\O)F
barrier: 23.5 ± 0.6 kcal/mol

reactant: COC1(O)CC=C(F)O1
product: CO.O=C1CC=C(F)O1
barrier: 41.6 ± 0.6 kcal/mol

reactant: COC1(O)CC=C(F)O1
product: COc1ccc(F)o1.O
barrier: 65.6 ± 0.6 kcal/mol

reactant: COC1(O)CC=C(F)O1
product: C/C=C(/F)OC(=O)OC
barrier: 78.6 ± 0.6 kcal/mol

---

reactant: C=CC/C(C)=C(\O)F
product: C[C@H]1C[C@@]1(C)C(=O)F
barrier: 22.7 ± 0.6 kcal/mol

reactant: C=CC/C(C)=C(\O)F
product: C=CCC(C)=C=O.F
barrier: 48.5 ± 0.6 kcal/mol

reactant: C=CC/C(C)=C(\O)F
product: C=C/C=C(/C)C(=O)F.[H][H]
barrier: 56.4 ± 0.6 kcal/mol

---

reactant: CO/C(C)=N/C([SiH3])OSSC
product: CO/C(C)=N/C=[O+]/[SiH3].CS[S-]
barrier: 36.1 ± 2.1 kcal/mol

reactant: CO/C(C)=N/C([SiH3])OSSC
product: C=C(/N=C/[SiH3])OC.CSSO
barrier: 54.1 ± 0.8 kcal/mol

---

reactant: NCN1C[C@H](ON)[C@@H]1S
product: NC[NH+]1CC(ON)C1[S-]
barrier: 27.7 ± 0.6 kcal/mol

reactant: NCN1C[C@H](ON)[C@@H]1S
product: C=CON.NC/N=C/S
barrier: 63.5 ± 2.1 kcal/mol

---

reactant: NCPC#CO.OC1=C2CC12O
product: NCP/C=C(\O)OC1=C2CC21O
barrier: 40.8 ± 0.9 kcal/mol

---

reactant: C=C(N)C(Cl)=C=C(C)CC
product: CC/C(C)=C1\CC(N)=C1Cl
barrier: 32.1 ± 0.7 kcal/mol

reactant: C=C(N)C(Cl)=C=C(C)CC
product: C=C(N)C#C/C(C)=C/C.Cl
barrier: 51.6 ± 0.7 kcal/mol

reactant: C=C(N)C(Cl)=C=C(C)CC
product: C=C(N)C#CC(=C)CC.Cl
barrier: 53.1 ± 0.7 kcal/mol

reactant: C=C(N)C(Cl)=C=C(C)CC
product: CCC(C)=C=C(Cl)C(C)=N
barrier: 65.4 ± 0.7 kcal/mol

reactant: C=C(N)C(Cl)=C=C(C)CC
product: C=C(N)/C(Cl)=C\C(C)=C\C
barrier: 66.0 ± 0.7 kcal/mol

reactant: C=C(N)C(Cl)=C=C(C)CC
product: C=C=N.CCC(C)C#CCl
barrier: 74.7 ± 0.7 kcal/mol

---

reactant: COCCCCNC(C)=O
product: C=C([O-])[NH2+]CCCCOC
barrier: 76.1 ± 0.7 kcal/mol

reactant: COCCCCNC(C)=O
product: COCC(CCN)C(C)=O
barrier: 84.1 ± 0.7 kcal/mol

reactant: COCCCCNC(C)=O
product: C.COCCCCN=C=O
barrier: 85.9 ± 0.7 kcal/mol

reactant: COCCCCNC(C)=O
product: COC(CCCN)C(C)=O
barrier: 85.9 ± 0.7 kcal/mol

---

reactant: C=CCCCCOC
product: C=CC.C=CCOC
barrier: 59.7 ± 0.4 kcal/mol

reactant: C=CCCCCOC
product: CO[C@H]1CCC[C@@H]1C
barrier: 65.1 ± 2.0 kcal/mol

reactant: C=CCCCCOC
product: C=CCCC=C.CO
barrier: 72.5 ± 0.3 kcal/mol

reactant: C=CCCCCOC
product: COCCCC1CC1
barrier: 77.9 ± 2.0 kcal/mol

reactant: C=CCCCCOC
product: COCCC1CCC1
barrier: 81.7 ± 2.0 kcal/mol

reactant: C=CCCCCOC
product: COC1CCCCC1
barrier: 87.3 ± 2.0 kcal/mol

reactant: C=CCCCCOC
product: C=CCC=C.COC
barrier: 88.0 ± 0.3 kcal/mol

reactant: C=CCCCCOC
product: C=CCCCC.C=O
barrier: 88.4 ± 2.0 kcal/mol

reactant: C=CCCCCOC
product: COCC1CCCC1
barrier: 89.5 ± 0.3 kcal/mol

reactant: C=CCCCCOC
product: C#C.CCCCOC
barrier: 115.9 ± 0.3 kcal/mol

---

reactant: CCOC(CS)(OC)OC=N
product: CCOC(=O)CS.CNC=O
barrier: 67.1 ± 0.8 kcal/mol

reactant: CCOC(CS)(OC)OC=N
product: CCNC=O.COC(=O)CS
barrier: 68.9 ± 0.8 kcal/mol

reactant: CCOC(CS)(OC)OC=N
product: CCO/C(=C\S)OC=N.CO
barrier: 69.5 ± 0.8 kcal/mol

reactant: CCOC(CS)(OC)OC=N
product: CCO.CO/C(=C/S)OC=N
barrier: 72.1 ± 0.8 kcal/mol

reactant: CCOC(CS)(OC)OC=N
product: CO[C@]1(CS)O[C@H](C)[C@H](N)O1
barrier: 92.9 ± 0.8 kcal/mol

---

reactant: CCPCC(F)(CC)COC
product: CCP/C=C(\CC)COC.F
barrier: 56.5 ± 0.8 kcal/mol

reactant: CCPCC(F)(CC)COC
product: CCPC/C(=C/OC)CC.F
barrier: 62.9 ± 0.8 kcal/mol

reactant: CCPCC(F)(CC)COC
product: C.CCP1CC(F)(CC)CO1
barrier: 90.1 ± 0.8 kcal/mol

reactant: CCPCC(F)(CC)COC
product: C.C=PCC(F)(CC)COC
barrier: 90.8 ± 2.1 kcal/mol

reactant: CCPCC(F)(CC)COC
product: C.C/C=C(\F)CPCC.C=O
barrier: 97.4 ± 0.8 kcal/mol

reactant: CCPCC(F)(CC)COC
product: CC.CCP/C=C(\F)COC
barrier: 114.2 ± 0.8 kcal/mol